[1,4] hydrogen shift, calculated barrier and reaction energy (electronic energies, gas phase; closed-shell steps only; machine-learned potential)

barrier, reaction energy in kJ/mol
- COC(=O)CC(=O)C[O-] → CO/C([O-])=C\C(=O)CO: 22 ± 2, -117 ± 2
- CCCC(=O)C[O-] → CC/C=C(\[O-])CO: 63 ± 1, -46 ± 1
- CC(=O)C([O-])Cc1ccccc1 → C=C([O-])C(O)Cc1ccccc1: 72 ± 2, -27 ± 2
- CC(=O)CCC(=O)[C@@H]([O-])[C@H]1CO1 → CC(=O)C/C=C(/[O-])[C@@H](O)[C@H]1CO1: 91 ± 2, -23 ± 2
- NCCC(=O)C([O-])c1ccc(N)cc1 → NCCC(=O)C(O)c1[c-]cc(N)cc1: 82 ± 4, +77 ± 4
- O=CCC(=O)C([O-])CO → O=C(/C=C/[O-])C(O)CO: 43 ± 2, -92 ± 2
- C=C(/C(F)=N/N)C(C)O → C/C(=C(/F)N=[NH2+])C(C)[O-]: 292 ± 3, +250 ± 9
- C=CC([O-])C(C)=O → [CH-]=CC(O)C(C)=O: 85 ± 1, +78 ± 1
- CC(=O)C([O-])c1ccc(N)cc1 → C=C([O-])C(O)c1ccc(N)cc1: 72 ± 4, -24 ± 4
- C=C(C)C([O-])C(C)=O → C=C([CH2-])C(O)C(C)=O: 86 ± 1, +63 ± 1
- CC#CCC(=O)C([O-])CCl → CC#C/C=C(\[O-])C(O)CCl: 48 ± 3, -74 ± 3
- C#CCCC(=O)[C@@H]([O-])[C@@H]1CO1 → C#CC/C=C(\[O-])[C@@H](O)[C@@H]1CO1: 85 ± 2, -40 ± 2
- C=C/C(O)=C(/C)SC(N)PC → C/C=C([O-])/C(C)=[S+]\C(N)PC: 225 ± 4, +100 ± 3
- CSCC(=O)C[O-] → CS/C=C(\[O-])CO: 60 ± 2, -63 ± 2
- CC(=O)C([O-])c1ccncc1 → CC(=O)C(O)C1=C=C[N-]C=C1: 79 ± 3, +71 ± 3